Easiest reactions found, calculated (gas phase, no zero-point energy; products apart; from a machine-learned potential, ±0.02 eV)

**CO/C(C)=C(\C)C(C)=C(O)O**
1. CO/C(C)=C(\C)C(C)=C=O.O; barrier 2.15 eV, ΔE = 0.64 eV  (loss of water)